Dissociation, calculated (gas phase, no zero-point energy)

barrier in kcal/mol
O=C=C(O)CSCO>>O[C]CSCO.[C-]#[O+]  41.6 ± 0.6
CC1(Br)N=CCCN1>>CC1=[NH+]CCC=N1.[Br-]  13.9 ± 0.6
C=C(C)O[C@@H](C)C[C@@H](N)Br>>C=C(C)OC(C)CC=[NH2+].[Br-]  24.7 ± 0.7
NSN1C2OC(=O)SCN21>>N[S-].O=C1OC2N=[N+]2CS1  44.5 ± 2.1
CC(=O)[C@@H](C)CO[C@H](N)Br>>CC(=O)C(C)COC=[NH2+].[Br-]  11.7 ± 0.7
NC(Br)(CC=O)N=C=O>>N/C(CC=O)=N/C#[O+].[Br-]  14.6 ± 0.6